[R]COP(=O)([O-])O: calculated barriers for 20 substituents R (electronic energies, gas phase; products in contact; lowest routes found; from a machine-learned potential, ±0.6 kcal/mol)

R = dimethylamino: CN(C)COP(=O)([O-])O → CN(C)CO.O=P(=O)[O-]

| R | barrier (kcal/mol) | reaction energy (kcal/mol) |
|---|---|---|
| fluoro | 35.8 | 14.0 |
| cyanomethyl | 36.5 | 16.4 |
| H | 37.3 | 17.9 |
| trifluoromethyl | 37.5 | 17.7 |
| ethyl | 37.6 | 17.9 |
| hydroxy | 37.6 | 16.7 |
| acetoxy | 37.7 | 15.5 |
| tert-butyl | 37.7 | 16.8 |
| fluoromethyl | 38.3 | 17.6 |
| mercapto | 38.6 | 18.2 |
| propargyl | 38.9 | 18.2 |
| aminomethyl | 39.3 | 17.8 |
| chloromethyl | 39.4 | 18.7 |
| dimethylamino | 40.1 | 18.6 |
| methylthio | 41.2 | 19.1 |
| difluoromethyl | 42.2 | 21.9 |
| 2-hydroxyethyl | 42.4 | 19.5 |
| dihydroxyboryl | 42.9 | 22.9 |
| hydroxymethyl | 43.8 | 18.3 |
| amino | 45.1 | 21.6 |